Easiest reactions found, calculated (electronic energies, gas phase; reactants and products apart; closed-shell steps only)

Reactions of CNC.N=CCN
- CN(C)C(N)CN: barrier 35 ± 1 kcal/mol   ΔE = -17 ± 1 kcal/mol
- CNC(CN)NC: barrier 72 ± 1 kcal/mol   ΔE = -16 ± 1 kcal/mol
- CNCC(=N)CN.[H][H]: barrier 102 ± 1 kcal/mol   ΔE = 7 ± 1 kcal/mol

Reactions of C=NC(C)(C)P1OCCC1C
- CC1=POCC1.CN=C(C)C: barrier 45 ± 1 kcal/mol   ΔE = 18 ± 1 kcal/mol
- C=CC(C)P(O)C(C)(C)N=C: barrier 76 ± 1 kcal/mol   ΔE = 8 ± 1 kcal/mol
- C/C=P\OCCCN=C(C)C: barrier 82 ± 1 kcal/mol   ΔE = 11 ± 1 kcal/mol

Reactions of CC(C)=C1BC1.CC(O)C#N
- CC(C)=C1CB1/N=C/C(C)O: barrier 11 ± 1 kcal/mol   ΔE = -37 ± 1 kcal/mol
- CC(O)C(=N)C(C)(C)C1=CB1: barrier 28 ± 1 kcal/mol   ΔE = -29 ± 1 kcal/mol
- CC(O)/C=N/C(C)(C)C1=CB1: barrier 30 ± 1 kcal/mol   ΔE = -21 ± 1 kcal/mol

Reactions of C=CCC=N.[SiH4]
- C[C@@H]1C[C@@H]1N[SiH3]: barrier 33 ± 1 kcal/mol   ΔE = -32 ± 1 kcal/mol
- C=CC/C=N\[SiH3].[H][H]: barrier 45 ± 1 kcal/mol   ΔE = -1 ± 1 kcal/mol
- [SiH3]NC1CCC1: barrier 45 ± 1 kcal/mol   ΔE = -35 ± 1 kcal/mol
- C=CCCN[SiH3]: barrier 46 ± 1 kcal/mol   ΔE = -36 ± 1 kcal/mol
- CC([SiH3])CC=N: barrier 47 ± 1 kcal/mol   ΔE = -30 ± 1 kcal/mol
- C[C@@H]1C[C@H]1N[SiH3]: barrier 47 ± 1 kcal/mol   ΔE = -33 ± 1 kcal/mol
- N=CCCC[SiH3]: barrier 52 ± 1 kcal/mol   ΔE = -31 ± 1 kcal/mol

Reactions of C#CCCC=N.C=CO
- C#CCCC(N)CC=O: barrier 15 ± 1 kcal/mol   ΔE = -27 ± 1 kcal/mol
- C#CCCCNCC=O: barrier 47 ± 1 kcal/mol   ΔE = -18 ± 1 kcal/mol
- C=COC(=C)CCC=N: barrier 52 ± 1 kcal/mol   ΔE = -29 ± 1 kcal/mol

Reactions of CCC1(C#N)CCOC1
- C=CC(C#N)(CC)CO: barrier 83 ± 1 kcal/mol   ΔE = 8 ± 1 kcal/mol
- C=COCC(=C=N)CC: barrier 86 ± 1 kcal/mol   ΔE = 40 ± 1 kcal/mol
- CCC(C#N)(C=O)CC: barrier 89 ± 2 kcal/mol   ΔE = -2 ± 1 kcal/mol
- [C]1NCCC12CCOC2: barrier 91 ± 1 kcal/mol   ΔE = 38 ± 1 kcal/mol
- CCC1=CCOC1.[C-]#[NH+]: barrier 91 ± 1 kcal/mol   ΔE = 43 ± 1 kcal/mol
- CC[C@@]12[C]N[C@@H](C1)OC2: barrier 92 ± 1 kcal/mol   ΔE = 41 ± 1 kcal/mol